Calculated reactions (electronic energies, gas phase; relative to separate molecules; closed-shell steps only)

product, barrier (kJ/mol)

Start: NC(=O)c1cc(=O)cco1
N=C(O)c1cc(=O)cco1	210 ± 3  ([1,3] hydrogen shift)
NC(=O)C1=C=C(O)C=CO1	280 ± 3  ([1,3] hydrogen shift)
C#C.NC(=O)C(=O)C=C=O	320 ± 3  (retro-[4+2] cycloaddition)
NC(=O)C1=CC(=O)C1C=O	396 ± 9  ([1,3] shift of a group)

---

Start: C=C(C)POC.C=CC(Br)C#N
COPC(C)CC/C=C(\Br)C#N	130 ± 4  (addition)
C=CC(Br)=C=NC(C)(C)POC	142 ± 4  (addition)

---

Start: O=c1cc(OC(F)(F)F)cc[nH]1
Oc1cc(OC(F)(F)F)ccn1	157 ± 4  (hydrogen shift)
O=C1CC(OC(F)(F)F)=CC=N1	309 ± 4  ([1,5] hydrogen shift)
N=C[C@H]1C(=C=O)[C@@H]1OC(F)(F)F	516 ± 4

---

Start: OC1C(OF)=CP1CS
O=C1[C@H](O)P(CS)[C@H]1F	58 ± 9  ([1,3] shift of a group)
F.O=CC(=O)/C=P/CS	63 ± 3  (loss of hydrogen fluoride)
O/C=C(/C=P/CS)OF	74 ± 3  (ring opening)
OC1OC(F)=CP1CS	97 ± 9

---

Start: C=C(C(F)NN)N(C)O
C/C(C(F)NN)=[N+](\C)[O-]	184 ± 3
C=NC(=C)C(F)NN.O	241 ± 3  (loss of water)
CN1C[C@]1(O)[C@H](F)NN	260 ± 9

---

Start: SC1CC[O+]=C1[BH2-]Cl
BC1=C(S)CCO1.Cl	162 ± 2  (loss of hydrogen chloride)
[SH+]=C1OCCC1[BH2-]Cl	164 ± 3
Cl[BH2-]C1=[O+]CC=C1.S	280 ± 9  (loss of hydrogen sulfide)
CC/[O+]=C(/[BH2-]Cl)C=S	390 ± 2

---

Start: CC#CC(C)=C(F)F
C=C=C=C(C)C(F)F	313 ± 2  ([1,5] hydrogen shift)
CC#C/C(F)=C(\C)F	535 ± 3

---

Start: C=C1S/C(=N/[C@H](C)N)O[C@H]1C
C=C1SC(=N)OC1C.CC=N	257 ± 3